Calculated start, saddle point and product (electronic energies, gas phase; machine-learned potential, ±0.6 kcal/mol)

C=CN(C)CC(=O)OC → C/C=[N+](C)\C=C(/[O-])OC ([1,4] hydrogen shift)

Start (Å)
C -1.5 -1.1 -1.6
C -0.9 0.0 -1.9
N -0.5 1.0 -1.0
C 0.6 1.9 -1.5
C -0.6 0.8 0.4
C 0.4 -0.2 0.9
O 1.4 -0.6 0.3
O 0.1 -0.7 2.1
C 1.0 -1.6 2.7
H -1.8 -1.8 -2.4
H -1.7 -1.4 -0.6
H -0.7 0.2 -2.9
H 1.6 1.4 -1.3
H 0.6 2.8 -0.9
H 0.5 2.1 -2.5
H -0.4 1.7 0.9
H -1.6 0.4 0.6
H 2.0 -1.1 2.8
H 0.6 -1.8 3.7
H 1.1 -2.5 2.1

Saddle point (Å), 41.7 kcal/mol above the start
C -1.3 -1.0 -1.5
C -0.5 0.1 -2.0
N -0.1 0.9 -1.1
C 0.6 2.2 -1.4
C -0.4 0.6 0.2
C 0.4 -0.5 0.9
O 1.1 -1.3 0.4
O 0.2 -0.4 2.2
C 0.8 -1.5 3.0
H -2.0 -1.4 -2.2
H -0.7 -1.8 -1.0
H -0.5 0.4 -3.0
H 1.6 2.2 -1.2
H 0.1 3.0 -0.8
H 0.4 2.4 -2.5
H -0.6 1.5 0.9
H -1.5 -0.3 -0.3
H 1.9 -1.4 2.9
H 0.5 -1.4 4.0
H 0.6 -2.5 2.5

Product (Å), 16.2 kcal/mol from the start
C -1.1 -1.2 -1.6
C -0.4 0.1 -1.9
N -0.1 1.0 -1.0
C 0.4 2.3 -1.4
C -0.1 0.8 0.4
C 0.3 -0.4 1.0
O 0.8 -1.4 0.4
O 0.2 -0.4 2.3
C 0.7 -1.5 3.0
H -1.6 -1.5 -2.5
H -0.4 -2.0 -1.3
H -0.2 0.4 -2.9
H 1.4 2.4 -1.2
H -0.2 3.1 -0.9
H 0.1 2.4 -2.5
H -0.2 1.7 1.0
H -1.7 -1.0 -0.7
H 1.8 -1.6 2.9
H 0.5 -1.3 4.1
H 0.2 -2.4 2.7

Bond lengths, start to saddle to product (Å; atoms in order): C5–H17 1.09, 1.49, 2.68; C1–H17 2.68, 1.42, 1.10